Calculated reactions, lowest barriers found (electronic energies, gas phase; relative to the pair in contact; products in contact; from a machine-learned potential, ±0.8 kcal/mol)

product, reaction energy, barrier (kcal/mol)

Reactions of C=[N+]([O-])[O-].O=C1C=CC(=O)O1
O=C1OC([O-])=CC1C[N+](=O)[O-]	-18.1	1.9  (addition)
C[N+](=O)[O-].O=C1C=C=C([O-])O1	15.1	22.6  (hydrogen transfer between molecules)